Isomers, calculated energies in kcal/mol (gas phase, electronic energies; best shapes found; ±0.5 kcal/mol)

| isomer | energy |
|---|---|
| C1COCC[SiH2]SCN1 | 0.0 |
| SCN1CCOCC[SiH2]1 | 4.7 |
| C=CN(CS)[SiH2]CCO | 8.5 |
| [S-]C[NH+]1CCOCC[SiH2]1 | 30.0 |

| isomer | energy |
|---|---|
| CCC1CCCCC1=C=O | 0.0 |
| CCC#CC(=O)CCCC | 26.1 |
| CCC#C/C(O)=C/CCC | 34.5 |
| CC=C=C=C(O)CCCC | 42.5 |